Loss of hydrogen cyanide: 6 computed examples (electronic energies, gas phase; products apart; closed-shell steps only; ±0.6 kcal/mol)

reaction energy in kcal/mol
C=NCC(=C)C=O | C#N.C=C(C)C=O | -0.6
C=CC(C)(N=C)OCC | C#N.C/C=C(/C)OCC | 0.5
C=NC1(Br)C=CN(C)N=C1C | C#N.CC1=NN(C)CC=C1Br | 10.4
C=CP(/C=N\NC)OC | C#N.CNC/C=P/OC | -3.6
C/C=N\OCC(=O)CN(C)C | C#N.COCC(=O)CN(C)C | -9.6
CC(C)CC(C=N)CN | C#N.CC(C)CCCN | 10.4